Lowest calculated barriers found (gas phase, no zero-point energy; relative to separate molecules; from a machine-learned potential, ±0.02 eV)

CCO.N#CCCF
1. CCOC(=N)CCF; barrier 2.26 eV, reaction energy -0.57 eV